[R]CC(=O)OC(C)=O with ammonia (addition): calculated barriers for 8 substituents R (electronic energies, gas phase; relative to separate molecules; lowest routes found; ±0.8 kcal/mol)

R = 4-cyanophenyl: CC(=O)OC(=O)Cc1ccc(C#N)cc1.N → CC(=O)OC(N)(O)Cc1ccc(C#N)cc1

barrier, reaction energy (kcal/mol)
- nitro  27.8  -12.7
- 4-cyanophenyl  29.4  -10.9
- 4-pyridyl  30.9  -11.6
- H  32.2  -9.5
- difluoromethyl  34.2  -9.8
- methylthio  35.5  -8.9
- propargyl  36.1  -9.0
- dihydroxyboryl  37.3  -11.2